Calculated relative energies of isomers, kJ/mol (gas phase, electronic energies; best shapes found; from a machine-learned potential, ±3 kJ/mol)

FC(Cl)CCBr < FC(CCl)CBr < FCC(Cl)CBr
0, 7, 13

---

C=C(C)/N=C(/F)C(N)Cl < C=CC/N=C(/F)C(N)Cl < CC1CN1/C(F)=C(/N)Cl
0, 34, 108

---

NCC(Cl)c1ccc(N)cc1 < N=C1C=CC(C(Cl)CN)=CC1 < NC1=C[C@@H]2NC[C@@H](Cl)[C@H]2C=C1 < Nc1ccc([C-](Cl)C[NH3+])cc1
0, 113, 122, 254

---

SCC(Cl)c1ccc(Cl)cc1 < ClC1=CC=C2[C@H](C1)SC[C@@H]2Cl < ClC1=C[C@@H]2SC[C@H](Cl)[C@H]2C=C1 < ClC1=C[C@@H]2SC[C@@H](Cl)[C@H]2C=C1 < SCC(Cl)=C1C=CC(Cl)C=C1 < ClC1=CC[C@@]2(C=C1)SC[C@H]2Cl < S[C@@H]1[C@@H](Cl)[C@]12C=C[C@@H](Cl)C=C2
0, 63, 85, 87, 114, 121, 175

---

N[C@@H]1C(=O)S[C@H]1F < NC(C=S)C(=O)F < N[C@]1(C=O)S[C@H]1F < NC(=C=O)C(F)S < O=C1N[C@H]1[C@H](F)S
0, 2, 51, 90, 128

---

C=C(CCF)C(=S)C=O < C=C(CCF)[C-]1C2O[S+]12 < FCCC1=C2SOC2C1
0, 108, 270

---

C/N=C/C1=NC=CCC1 < C/N=C\C1=NC=CCC1 < CN=C=C1CCCC=N1 < C/N=C1/C2CCC=CN12 < C[N+]#CC1=CCCC[N-]1
0, 35, 59, 122, 223

---

C/C(Cl)=C(\Cl)C1C=NCO1 < C=NCC(=O)/C(Cl)=C(/C)Cl < C=N/C=C(O)\C(Cl)=C(\C)Cl < C=NCC(C)(Cl)C(Cl)=C=O
0, 35, 49, 50

---

CC(=O)CC(Cl)OC(F)(F)F < O=CCCC(Cl)OC(F)(F)F < OC/C=C/C(Cl)OC(F)(F)F < FC(F)(F)O[C@@H](Cl)C[C@@H]1CO1
0, 25, 83, 116

---

CSC(O)C(F)=S < CS/C(O)=C(/F)S < CS[C@@H]1O[C@]1(F)S
0, 24, 66